Calculated reactions (gas phase, electronic energies; relative to separate molecules; machine-learned potential)

reaction, barrier (kJ/mol)
C#C/C(C)=C\S.c1ccccc1 >> C#C[C@]1(C)[C@@H]2C=C[C@@H](C=C2)[C@@H]1S  169 ± 4
COC1(S)OC=CCO1 >> COC(=S)OCCC=O  137 ± 3
COC1(S)OC=CCO1 >> COC(=S)OC/C=C\O  142 ± 3
COC1(S)OC=CCO1 >> C=CC=O.COC(=O)S  146 ± 3
COC1(S)OC=CCO1 >> COC(=S)O/C=C\CO  168 ± 3
COC1(S)OC=CCO1 >> CO.S=C1OC=CCO1  170 ± 3
COC1(S)OC=CCO1 >> CO[C@@]12OC[C@@H](CO1)S2  258 ± 9
COC1(S)OC=CCO1 >> COC/C=C\OC(=O)S  289 ± 3